Computed reactions, easiest found (gas phase, electronic energies; reactants and products apart; closed-shell steps only)

Reactions of NCC(CS)(CS)C(=O)Cl

| product | barrier (eV) | reaction energy (eV) |
|---|---|---|
| Cl.NCC1(CS)CSC1=O | 1.28 ± 0.03 | +0.25 ± 0.03 |
| Cl.O=C1NCC1(CS)CS | 1.29 ± 0.03 | +0.38 ± 0.03 |
| C=N.OC(Cl)=C(CS)CS | 1.90 ± 0.03 | +1.66 ± 0.03 |
| C=S.NC/C(CS)=C(\O)Cl | 2.12 ± 0.03 | +1.89 ± 0.03 |

* * *

Reactions of CS/C=C/N(C)C.O

| product | barrier (eV) | reaction energy (eV) |
|---|---|---|
| CSCC(O)N(C)C | 1.73 ± 0.03 | -0.54 ± 0.03 |
| CSC(O)CN(C)C | 2.67 ± 0.02 | -0.32 ± 0.03 |

* * *

Reactions of COCC(C)(C)CCN

| product | barrier (eV) | reaction energy (eV) |
|---|---|---|
| C=CC(C)(C)COC.N | 3.14 ± 0.03 | +0.59 ± 0.03 |
| C=C(C)CCN.COC | 3.77 ± 0.09 | +1.05 ± 0.03 |
| C=O.CC(C)(C)CCN | 3.78 ± 0.03 | +0.38 ± 0.03 |
| C.CO/C=C(/C)CCN | 4.00 ± 0.09 | +0.75 ± 0.03 |
| C=N.COCC(C)(C)C | 4.53 ± 0.03 | +0.85 ± 0.03 |

* * *

Reactions of C=CC=C.CN(C)/C=C/CF

| product | barrier (eV) | reaction energy (eV) |
|---|---|---|
| C=C[C@@H](C)[C@H](/C=C\F)N(C)C | 1.64 ± 0.03 | -0.66 ± 0.03 |

* * *

Reactions of CCO.O=C=CCF

| product | barrier (eV) | reaction energy (eV) |
|---|---|---|
| CCO/C(O)=C/CF | 1.22 ± 0.03 | -0.75 ± 0.02 |
| CCOC(=O)CCF | 1.57 ± 0.02 | -1.80 ± 0.02 |
| CC(O)/C(O)=C\CF | 3.61 ± 0.03 | -0.88 ± 0.02 |

* * *

Reactions of CC(=O)O.O=C=CBr

| product | barrier (eV) | reaction energy (eV) |
|---|---|---|
| CC(=O)O/C(O)=C\Br | 0.31 ± 0.02 | -0.56 ± 0.02 |
| CC(=O)OC(=O)CBr | 0.41 ± 0.02 | -1.30 ± 0.02 |
| C=C(O)O/C(O)=C/Br | 1.45 ± 0.02 | +0.52 ± 0.02 |
| C=C(O)OC(=O)CBr | 1.74 ± 0.03 | -0.42 ± 0.02 |

* * *

Reactions of CBC.O=C=C[SiH3]

| product | barrier (eV) | reaction energy (eV) |
|---|---|---|
| CB(C)C([SiH3])C=O | 0.26 ± 0.02 | -1.28 ± 0.02 |
| CB(C)C=C=O.[SiH4] | 0.40 ± 0.02 | -0.51 ± 0.02 |
| CB(C)O/C=C\[SiH3] | 0.47 ± 0.02 | -2.10 ± 0.02 |
| CBC([SiH3])C(C)=O | 0.91 ± 0.02 | -1.09 ± 0.02 |
| C.CBC([SiH3])=C=O | 0.98 ± 0.02 | -0.83 ± 0.02 |
| CB(C)C(=O)C[SiH3] | 1.96 ± 0.02 | -1.04 ± 0.02 |

* * *

Reactions of CC#CC=C=O.N

| product | barrier (eV) | reaction energy (eV) |
|---|---|---|
| CC#C/C=C(/N)O | 1.00 ± 0.02 | -0.92 ± 0.02 |
| CC#CCC(N)=O | 1.59 ± 0.02 | -1.63 ± 0.02 |